Calculated reactions (electronic energies, gas phase; products apart; machine-learned potential, ±0.6 kcal/mol)

B/C=C(/C=[CH2:1])OC=[NH:2]>>[BH2-]=CC1=C[CH2:1][NH+:2]=CO1
formed C1–N2
ΔE = 21.8 kcal/mol   Ea = 35.2 kcal/mol

B/C=[C:1](/C=[CH2:2])[O:3][CH:4]=N>>BC=[C:1]=C[CH3:2].N=[C:4]=[O:3]
broken C1–O3, C4–H5; formed C2–H5
ΔE = 1.6 kcal/mol   Ea = 66.8 kcal/mol